Isomers, calculated energies in kcal/mol (gas phase, electronic energies; best shapes found; ±0.5 kcal/mol)

isomer,energy
[O-][N+](CS)=C1CC1,0.0
O[N+](C[S-])=C1CC1,9.5
ON(CS)C1=CC1,12.5
O[NH+](C[S-])C1=CC1,38.2